Lowest calculated barriers found (electronic energies, gas phase; reactants and products apart; closed-shell steps only; machine-learned potential)

reactant: C[C@@H](S)[C@]1(PNS)C[C@@H]1C
product: CC(C)/C(=P/NS)C(C)S
barrier: 59 ± 2 kcal/mol
reaction energy: -11 ± 1 kcal/mol

reactant: C[C@@H](S)[C@]1(PNS)C[C@@H]1C
product: CCC/C(=P/NS)C(C)S
barrier: 60 ± 2 kcal/mol
reaction energy: -11 ± 1 kcal/mol

reactant: C[C@@H](S)[C@]1(PNS)C[C@@H]1C
product: CC1CC12C(C)S[PH2]2NS
barrier: 84 ± 1 kcal/mol
reaction energy: +8 ± 1 kcal/mol

reactant: C[C@@H](S)[C@]1(PNS)C[C@@H]1C
product: C.C[C@H]1C[C@]1(C=S)PNS
barrier: 84 ± 2 kcal/mol
reaction energy: +16 ± 1 kcal/mol

reactant: C[C@@H]1ON[C@]1(C)P
product: CC(=P)C(C)ON
barrier: 43 ± 1 kcal/mol
reaction energy: -6 ± 1 kcal/mol

reactant: C[C@@H]1ON[C@]1(C)P
product: C[C@H](O)[C@]1(C)NP1
barrier: 60 ± 2 kcal/mol
reaction energy: -48 ± 1 kcal/mol

reactant: CC1=NC/1=N/CF
product: CC#N.[C-]#[N+]CF
barrier: 22 ± 1 kcal/mol
reaction energy: -13 ± 1 kcal/mol

reactant: CC1=NC/1=N/CF
product: C=NC1=NC1(C)F
barrier: 51 ± 1 kcal/mol
reaction energy: -3 ± 1 kcal/mol

reactant: FC1=CC1S.NC1=CCO1
product: FC1=CC1S.N=C1CCO1
barrier: 13 ± 1 kcal/mol
reaction energy: -17 ± 1 kcal/mol